[4+2] cycloaddition, calculated (gas phase, no zero-point energy; relative to separate molecules; from a machine-learned potential, ±4 kJ/mol)

reaction energy in kJ/mol
C=N/C(N)=N\C.CSc1coso[nH]1 | CS[C@]12CN=C(N)N(C)[C@H]1OSON2 | -203
BrC1=CCCN1.CCC#CC=O | CCC1=C=CO[C@H]2CCN[C@@]12Br | -21
Brc1ccncn1.SC1=C(Cl)SC1 | S[C@]12CS[C@@]1(Cl)N1C=N[C@@H]2C=C1Br | 26
CC(=S)N(N)S.O=C=NC1=CC1 | C[C@]1(N(N)S)SC(=O)N=C2C[C@H]21 | -114
C/C(C(=O)F)=[N+](\C)S[O-].O=C(Br)NON1OO1 | CN1SO[C@](Br)(NON2OO2)O[C@]1(C)C(=O)F | -48
CC1(F)C=C1N.NC(=O)C=C=O | C[C@]1(F)[C@@H]2C(=O)C=C(N)O[C@@]21N | -155
CCSC(F)=S.O=C(F)C1=CNO1 | CCS[C@]1(F)OC(F)=C2ON[C@H]2S1 | 49
C=C1C=CNC1.C=C=COc1conn1 | C=C=COC1=NN2O[C@H]1[C@H]1NCC(=C)[C@H]12 | -1
Cc1nnon1.N/C(C=S)=C\F | C[C@]12N=NON1[C@@H](F)C(N)=CS2 | -9
C=N/C(N)=N\C.CSc1coso[nH]1 | CS[C@]12NOSO[C@H]1CN=C(N)N2C | -185
CC1=CC1(C)F.O=C=C=C(O)Br | C[C@]12[C@H](OC#C[C@]1(O)Br)[C@@]2(C)F | 88
BOC(=S)CF.S=C1NC1=S | BOC1(CF)SSC2=C(N2)S1 | 34